Computed reactions and their energies (gas phase, no zero-point energy; reactants and products apart; closed-shell steps only)

reaction, reaction energy (kcal/mol)
CCC1=CN(OC)[SiH2]CO1 >> CCC1=CN[SiH](OC)CO1  -81.2 ± 0.7
C=C(C)[C@@]1(S)C[C@H]1CO >> C=C(C)C(=S)CCCO  -11.3 ± 0.6
C=C(C)[C@@]1(S)C[C@H]1CO >> C=C(C)C(=S)C(C)CO  -11.7 ± 0.6
CS[C@@H]1S[C@@H](O)[C@H](C)C=C1F >> C=S.C[C@@H]1CC(F)=CS[C@H]1O  23.1 ± 0.8
CS[C@@H]1S[C@@H](O)[C@H](C)C=C1F >> CS[C@H](S)/C(F)=C\[C@@H](C)C=O  13.1 ± 0.8
CS[C@@H]1S[C@@H](O)[C@H](C)C=C1F >> CS/C=C(\F)CC(C)C(O)=S  0.2 ± 0.8
CS[C@@H]1S[C@@H](O)[C@H](C)C=C1F >> CSC1SC=C(C)C=C1F.O  6.4 ± 0.8
CS[C@@H]1S[C@@H](O)[C@H](C)C=C1F >> CS[C@@H]1S[C@H]2O[C@]1(F)C[C@H]2C  -9.9 ± 0.8
CS[C@@H]1S[C@@H](O)[C@H](C)C=C1F >> CSC1=C=C[C@@H](C)[C@H](O)S1.F  43.4 ± 0.8
CO[C@@](C)(F)[C@@H](N)CO >> CO/C(C)=C(\N)CO.F  21.0 ± 0.6
CO[C@@](C)(F)[C@@H](N)CO >> CO[C@](C)(N)[C@H](F)CO  7.6 ± 0.6
CO[C@@](C)(F)[C@@H](N)CO >> C=C(N)C(C)(F)OC.O  9.4 ± 0.6
CO[C@@](C)(F)[C@@H](N)CO >> C=C(F)C(N)CO.CO  28.1 ± 0.6
CO[C@@](C)(F)[C@@H](N)CO >> CC(=O)C(N)CO.CF  11.5 ± 0.6
CO[C@@](C)(F)[C@@H](N)CO >> C=O.COC(C)(F)CN  24.4 ± 0.6
CCOC[C@@H](CC)[C@@H](O)CN >> CCOC/C(=C/CN)CC.O  15.5 ± 0.8
CCOC[C@@H](CC)[C@@H](O)CN >> CC=O.CC[C@H](C)[C@@H](O)CN  4.2 ± 0.8
CCOC[C@@H](CC)[C@@H](O)CN >> CCOC/C(CC)=C(/O)CN.[H][H]  33.0 ± 0.8
C[C@@]1(F)CO[C@H](N)C(=O)C1=O >> C[C@@]1(F)CO[C@H](N)C1=O.[C-]#[O+]  -0.8 ± 0.8
C[C@@]1(F)CO[C@H](N)C(=O)C1=O >> C[C@@]1(F)CO[C@@H]2N[C@]2(O)C1=O  12.9 ± 0.8
C[C@@]1(F)CO[C@H](N)C(=O)C1=O >> CC(F)(C=O)C(=O)/C(O)=C/N  -6.5 ± 0.8
C[C@@]1(F)CO[C@H](N)C(=O)C1=O >> C=C(F)COC(N)C(O)=C=O  35.8 ± 0.8
C[C@@]1(F)CO[C@H](N)C(=O)C1=O >> CC(F)(CO)C(=O)C(=O)C=N  7.0 ± 0.8
C[C@@]1(F)CO[C@H](N)C(=O)C1=O >> CC1(F)COC(N)=C(O)C1=O  -17.0 ± 0.8
O=NC1=CC1 >> C=CC#[N+][O-]  -48.2 ± 0.3
F/C(Cl)=C(\S)Cl.N=CCN=C=O >> N=CCNC(=O)C(F)(Cl)C(=S)Cl  -19.1 ± 0.8
F/C(Cl)=C(\S)Cl.N=CCN=C=O >> N=C/C=N/C(=O)[C@@](F)(Cl)[C@@H](S)Cl  -12.5 ± 0.8
F/C(Cl)=C(\S)Cl.N=CCN=C=O >> N=CCN(C=O)C(F)(Cl)C(=S)Cl  -12.2 ± 0.8
F/C(Cl)=C(\S)Cl.N=CCN=C=O >> C=CNS/C(Cl)=C(\F)Cl.N#CO  28.0 ± 0.8